Computed reactions and their energies (gas phase, no zero-point energy; reactants and products apart; ±0.8 kcal/mol)

C=C=C(C)N=C.C[C@@H](N)[C@H]1OP1

| product | reaction energy (kcal/mol) | kind |
|---|---|---|
| C=C(/C(C)=N\C)P1O[C@@H]1[C@@H](C)N | -44 | addition |
| C=C(/C(C)=N\C)[C@]1([C@@H](C)N)OP1 | -39 | addition |
| C=C(C[C@@H](N)[C@H]1OP1)/C(C)=N\C | -36 | addition |

---

B/C=C/C(C)N.N=C1C2OP12

| product | reaction energy (kcal/mol) | kind |
|---|---|---|
| B/C=C/C(C)N.N#CP1CO1 | -39 |  |